Ring closure (ring of 5), calculated reaction energy (gas phase, electronic energies; ±0.5 kcal/mol)

reaction energy in kcal/mol
C#CN(N)C=C | N[N+]1=CCC=[C-]1 | 4.5
C#CCC1SN1C | C[N+]12C=[C-]CC1S2 | 39.6
C=C=C(C#N)CSN | C=C1[NH2+]SC[C-]1C#N | 20.0
C=CC(=S)C1NCCO1 | [S-]C1=CC[NH+]2CCOC12 | 17.2